Loss of ammonia, calculated reaction energy and barrier (gas phase, electronic energies; products apart; closed-shell steps only; ±0.6 kcal/mol)

(reaction energy, barrier; kcal/mol)
CC(N)(O)C(=O)OC(=S)Cl | CC(=O)C(=O)OC(=S)Cl.N | 13 | 39
C=CO/C(CC(N)O)=C(/C)O | C=CO/C(CC=O)=C(/C)O.N | 10 | 43
NC1(N)N=CCN1 | N.Nc1ncc[nH]1 | -8 | 48
NC1(N)N=CCN1 | N.NC1=NCC=N1 | 1 | 52
C=CC(F)(C(=C)N=O)C(N)N | C=CC(F)(C=N)C(=C)N=O.N | 16 | 56
N[C@@H]1N[C@@H]2OC[C@H]12 | C1=N[C@@H]2OC[C@H]12.N | 20 | 59
CC/C(=C\S)C(N)N | CC/C(C=N)=C\S.N | 8 | 60
C/C(=C/CON)CCl | C/C(=C/C=O)CCl.N | -36 | 66
C=CN(C)CCN | C=CN(C)C=C.N | 9 | 72
CC(N)OCNC=O | C=COCNC=O.N | 24 | 79